Computed reactions, easiest found (gas phase, no zero-point energy; reactants and products apart; closed-shell steps only; machine-learned potential)

# C#CCCCCBr

| product | barrier (kJ/mol) | reaction energy (kJ/mol) | kind |
|---|---|---|---|
| C=C=C.C=CCBr | 245 ± 2 | 107 ± 2 |  |
| Br.C#CCCC=C | 249 ± 2 | 93 ± 2 | loss of hydrogen bromide |
| C=C1CCCC1Br | 335 ± 9 | -122 ± 2 |  |
| C=C1CC1CCBr | 437 ± 2 | 23 ± 2 |  |

---

# C=CCCC(C#N)C=C

| product | barrier (kJ/mol) | reaction energy (kJ/mol) | kind |
|---|---|---|---|
| N#CC1=CCCCCC1 | 198 ± 3 | -93 ± 3 |  |
| C=CCCC1(C=C)C=N1 | 322 ± 9 | 169 ± 3 |  |
| C=C/C=C/CC=C.[C-]#[NH+] | 385 ± 3 | 169 ± 3 |  |
| N#CC1CCC=CCC1 | 420 ± 3 | -83 ± 3 |  |

---

# O=C1C=NOC1.O=NC1=CN1

| product | barrier (kJ/mol) | reaction energy (kJ/mol) | kind |
|---|---|---|---|
| O=N[C@@]1([C@@]2(O)C=NOC2)C=N1 | 41 ± 3 | -202 ± 3 | addition |
| C1=NOC[C@@]12ON=C1N[C@H]1O2 | 45 ± 3 | -173 ± 3 | [4+2] cycloaddition |
| O=NC1(N2CC(=O)CO2)C=N1 | 65 ± 3 | -180 ± 3 | addition |
| O=C1CON2ON=C3N[C@@H]3[C@@H]12 | 84 ± 9 | -93 ± 3 | [4+2] cycloaddition |

---

# CCC(Br)CF

| product | barrier (kJ/mol) | reaction energy (kJ/mol) | kind |
|---|---|---|---|
| CCC(F)CBr | 230 ± 2 | -5 ± 2 |  |
| Br.C/C=C/CF | 238 ± 2 | 91 ± 2 | loss of hydrogen bromide |
| Br.C/C=C\CF | 241 ± 2 | 97 ± 2 | loss of hydrogen bromide |
| Br.CC/C=C\F | 244 ± 2 | 91 ± 2 | loss of hydrogen bromide |
| Br.CC/C=C/F | 256 ± 2 | 93 ± 2 | loss of hydrogen bromide |
| C=C(Br)CC.F | 282 ± 2 | 55 ± 2 | loss of hydrogen fluoride |
| CC(Br)CCF | 292 ± 2 | 0 ± 2 |  |
| CC(CF)CBr | 301 ± 2 | 1 ± 2 |  |
| CCCC(F)Br | 303 ± 2 | 2 ± 2 |  |
| CCC(C)(F)Br | 374 ± 2 | -20 ± 2 |  |
| C=CBr.CCF | 441 ± 2 | 115 ± 2 |  |